Calculated reactions (gas phase, electronic energies; relative to separate molecules; closed-shell steps only; machine-learned potential)

reactant: C=C(Cl)C(=[O:3])[SH:4].NC(S)[CH:2]=[NH:1]
product: C=C(Cl)C([O:3][C@H:2]([C@H](N)S)[NH2:1])=[S:4]
bonds: broken S4–H5; formed N1–H5, C2–O3
barrier: 1.3 ± 0.8 kcal/mol


reactant: N[SiH](N)C[OH:1].S=[CH:2][O:3]C1CO1
product: C1OC1[OH:3].N[SiH](N)C[O:1][CH:2]=S
bonds: broken O1–H4, C2–O3; formed O1–C2, H4–O3
barrier: 39.7 ± 0.8 kcal/mol

reactant: N[SiH:1](N)CO.S=CO[CH:2]1C[O:3]1
product: N[Si:1](N)(CO)[O:3]C[CH2:2]OC=S
bonds: broken Si1–H4, C2–O3; formed Si1–O3, H4–C2
barrier: 42.8 ± 0.8 kcal/mol

reactant: N[SiH:1](N)CO.S=COC1[CH2:2][O:3]1
product: N[Si:1](N)(CO)[O:3]C(OC=S)[CH3:2]
bonds: broken Si1–H4, C2–O3; formed Si1–O3, H4–C2
barrier: 45.6 ± 0.8 kcal/mol

reactant: N[SiH](CO)[NH2:1].S=COC1[CH2:2][O:3]1
product: N[Si@H](CO)[NH:1][CH2:2][C@H](OC=S)[OH:3]
bonds: broken N1–H4, C2–O3; formed N1–C2, H4–O3
barrier: 47.3 ± 0.9 kcal/mol


reactant: CO[C@]1(BO)C[C@@H:1]([NH2:2])[S:3]1
product: COC(BO)(C[CH:1]=[NH:2])[SH:3]
bonds: broken C1–S3, N2–H4; formed S3–H4
barrier: 30.6 ± 0.6 kcal/mol

reactant: CO[C@:1]1(BO)[CH2:2][C@@H:3](N)[S:4]1
product: CO[C:1](BO)=[CH2:2].N[CH:3]=[S:4]
bonds: broken C1–S4, C2–C3
barrier: 32.8 ± 0.6 kcal/mol

reactant: CO[C@:1]1(BO)[CH2:2][C@@H:3](N)[S:4]1
product: CO[C:1](BO)=[S:4].N[CH:3]=[CH2:2]
bonds: broken C1–C2, C3–S4
barrier: 39.2 ± 0.7 kcal/mol


reactant: CC1=[N:4]CCC(=O)[C:3]1(C)[NH:2][CH3:1]
product: CC1=[C:3](C)C(=O)CC[NH:4]1.[CH2:1]=[NH:2]
bonds: broken C1–H5, N2–C3; formed N4–H5
barrier: 58.4 ± 0.8 kcal/mol

reactant: CC1=NCCC(=O)[C:2]1([NH:1]C)[CH3:3]
product: CC1=NCCC(=O)[C:2]1=[CH2:3].C[NH2:1]
bonds: broken N1–C2, C3–H4; formed N1–H4
barrier: 70.1 ± 0.8 kcal/mol

reactant: CNC1(C)C(C)=N[CH2:3][CH2:2][C:1]1=O
product: CNC(C)(/C(C)=N\[CH:3]=[CH2:2])[CH:1]=O
bonds: broken C1–C2, C3–H4; formed C1–H4
barrier: 75.0 ± 0.8 kcal/mol

reactant: CNC1(C)C(=[O:1])[CH2:2][CH2:3]N=[C:4]1C
product: CN[C@]1(C)C(=[CH2:2])[O:1][C@:4]1(C)N=[CH2:3]
bonds: broken C2–C3; formed O1–C4
barrier: 76.7 ± 0.8 kcal/mol

reactant: CN[C:1]1(C)C(=O)CCN=[C:2]1C
product: CN/[C:1](C)=C(/[O-])CC[N+]#[C:2]C
bonds: broken C1–C2
barrier: 78.7 ± 2.2 kcal/mol

reactant: CN[C:1]1(C)C(C)=NC[CH2:3][C:2]1=O
product: CN[CH:1](C)/C(C)=N\C[CH:3]=[C:2]=O
bonds: broken C1–C2, C3–H4; formed C1–H4
barrier: 92.9 ± 0.8 kcal/mol


reactant: CC/C(C=[C:1]=C=O)=C(\C)[NH2:2]
product: CC/C(=C/[CH:1]=C=O)C(C)=[NH:2]
bonds: broken N2–H3; formed C1–H3
barrier: 33.5 ± 0.7 kcal/mol


reactant: C[C@H](S)O[C@:1]1([F:2])OCC[CH2:3]1
product: CC(S)O[C:1]1=[CH:3]CCO1.[FH:2]
bonds: broken C1–F2, C3–H4; formed F2–H4
barrier: 42.5 ± 0.7 kcal/mol

reactant: C[C@H:1]([SH:2])[O:3][C@@]1(F)CCCO1
product: C[CH:1]=[S:2].FC1([OH:3])CCCO1
bonds: broken C1–O3, S2–H4; formed O3–H4
barrier: 43.9 ± 0.7 kcal/mol

reactant: F[C@]1([O:3][C@@H:2](S)[CH3:1])CCCO1
product: FC1([OH:3])CCCO1.S[CH:2]=[CH2:1]
bonds: broken C1–H4, C2–O3; formed O3–H4
barrier: 61.4 ± 0.7 kcal/mol

reactant: C[C@H](S)O[C@@:1]1(F)[CH2:2]CC[O:3]1
product: CC(S)O/[C:1](F)=[CH:2]\CC[OH:3]
bonds: broken C1–O3, C2–H4; formed O3–H4
barrier: 86.3 ± 0.7 kcal/mol

reactant: C[C@H](S)O[C@@]1(F)C[CH2:1][CH2:2][O:3]1
product: C[C@H](S)O[C@@](F)(C[CH:1]=[CH2:2])[OH:3]
bonds: broken C1–H4, C2–O3; formed O3–H4
barrier: 88.3 ± 0.7 kcal/mol

reactant: F[C@]1(O[C@H:2]([CH3:1])[SH:3])CCCO1
product: FC1(O[CH:2]=[S:3])CCCO1.[CH4:1]
bonds: broken C1–C2, S3–H4; formed C1–H4
barrier: 89.5 ± 0.7 kcal/mol


reactant: C=CC[CH:1]=[CH2:2].N[C:5](F)([BH:4][CH3:3])[Br:6]
product: C=CC[CH:1]([CH2:2][BH-:4]([C:5](=[NH2+])F)[Br:6])[CH3:3]
bonds: broken C3–B4, C5–Br6; formed C1–C3, C2–B4, B4–Br6
barrier: 12.4 ± 0.8 kcal/mol

reactant: C=CC[CH:1]=[CH2:2].C[BH:3][C:4](N)(F)Br
product: C=CC[C@@H:1]([CH2:2][BH:3]C)[C@:4](N)(F)Br
bonds: broken B3–C4; formed C1–C4, C2–B3
barrier: 29.2 ± 0.8 kcal/mol

reactant: C=[CH:1]C[CH:2]=[CH2:3].C[BH:4][C:5](N)(F)[Br:6]
product: C=[C:1]1C[CH:2]1[CH3:3].C[BH-:4]([C:5](=[NH2+])F)[Br:6]
bonds: broken C1–H7, C5–Br6; formed C1–C2, C3–H7, B4–Br6
barrier: 69.9 ± 0.8 kcal/mol


reactant: C[C:1](O)([OH:2])[C:3](N)(N=S)[Cl:4]
product: C[C:1](O)=[O:2].N[C:3]#[N+][S-].[ClH:4]
bonds: broken C1–C3, O2–H5, C3–Cl4; formed Cl4–H5
barrier: 12.2 ± 2.1 kcal/mol

reactant: CC(O)(O)[C:1](N)(N=[S:3])[Cl:2]
product: CC(O)(O)/[C:1](N)=N\[S:3][Cl:2]
bonds: broken C1–Cl2; formed Cl2–S3
barrier: 13.1 ± 2.1 kcal/mol

reactant: C[C:1](O)([OH:2])[C:3](N)(Cl)N=[S:4]
product: C[C:1](O)=[O:2].N/[C:3](Cl)=N/[SH:4]
bonds: broken C1–C3, O2–H5; formed S4–H5
barrier: 18.3 ± 2.1 kcal/mol

reactant: C[C:1](O)([OH:2])[C:3](N)(Cl)[N:4]=S
product: C[C:1](O)=[O:2].N/[C:3](Cl)=[NH+:4]\[S-]
bonds: broken C1–C3, O2–H5; formed N4–H5
barrier: 19.3 ± 2.1 kcal/mol

reactant: C[C:1](C(N)(Cl)N=S)([OH:2])[OH:3]
product: C[C:1](C(N)(Cl)N=S)=[O:2].[OH2:3]
bonds: broken C1–O3, O2–H4; formed O3–H4
barrier: 46.6 ± 2.1 kcal/mol